Calculated reaction energies (gas phase, electronic energies; reactants and products apart; closed-shell steps only; machine-learned potential)

# CC1(C)CCC1(C)F
→ C=C1CCC1(C)C.F: reaction energy +20.3 ± 0.6 kcal/mol
→ CC1=CCC1(C)C.F: reaction energy +19.8 ± 0.6 kcal/mol
→ C=C(F)CCC(C)C: reaction energy +2.3 ± 0.6 kcal/mol
→ C=C(C)C(C)(F)CC: reaction energy -1.4 ± 0.6 kcal/mol
→ C=C(F)C(C)(C)CC: reaction energy +1.3 ± 0.6 kcal/mol

* * *

# C=C=C1CC1O.OCC1NCO1
→ C=C([C-]1CC1O)[NH+]1COC1CO: reaction energy +16.0 ± 0.8 kcal/mol

* * *

# NOCNS
→ C=[NH+][S-].NO: reaction energy +21.1 ± 0.4 kcal/mol
→ C=NS.NO: reaction energy +15.7 ± 0.3 kcal/mol
→ C=N.NOS: reaction energy +27.6 ± 0.3 kcal/mol
→ N=CON.S: reaction energy -3.2 ± 0.4 kcal/mol

* * *

# CNC(C)(Br)COC
→ Br.C=C(COC)NC: reaction energy +21.7 ± 0.6 kcal/mol
→ C=C(Br)COC.CN: reaction energy +29.6 ± 0.6 kcal/mol
→ CN(C)C(C)(Br)CO: reaction energy -5.0 ± 0.6 kcal/mol

* * *

# C1CNSSC1
→ S=S1CCCN1: reaction energy +10.9 ± 0.4 kcal/mol
→ S=CCC[NH2+][S-]: reaction energy +34.5 ± 0.5 kcal/mol
→ S=NCCCS: reaction energy +36.9 ± 2.0 kcal/mol
→ C=CCSSN: reaction energy +14.0 ± 0.4 kcal/mol
→ CC1CNSS1: reaction energy +3.4 ± 0.4 kcal/mol
→ C=NSSCC: reaction energy +15.9 ± 0.4 kcal/mol

* * *

# CB(C)C1=CCBC1
→ B/C=C(\C=C)B(C)C: reaction energy +25.1 ± 0.6 kcal/mol

* * *

# CC1=NCCC1=C=O
→ C=N/C(C)=C1\CC1=O: reaction energy +50.7 ± 0.6 kcal/mol
→ C=C1NCCC1=C=O: reaction energy +10.6 ± 0.6 kcal/mol
→ CC1=C(C=O)CC=N1: reaction energy -4.2 ± 0.6 kcal/mol
→ C=C=NCCC#CO: reaction energy +62.9 ± 0.6 kcal/mol
→ CC1=CCC=N1.[C-]#[O+]: reaction energy +1.5 ± 0.6 kcal/mol
→ C/C=N\C(C)=C=C=O: reaction energy +29.7 ± 0.6 kcal/mol

* * *

# CC1=C(CCNS)CCC1=O
→ CC1=C(CC[NH2+][S-])CCC1=O: reaction energy +8.9 ± 0.8 kcal/mol
→ C[C@H]1C(=O)CC[C@@]12CCNS2: reaction energy -9.1 ± 0.8 kcal/mol

* * *

# C#C[C@H]1N[C@@H]1[C@H](C)C(C)C
→ C#C/C=N/CC(C)C(C)C: reaction energy -8.1 ± 0.7 kcal/mol
→ C=C1[C@H]2N[C@@]12[C@H](C)C(C)C: reaction energy +16.1 ± 0.7 kcal/mol
→ C=C=CC(=N)C(C)C(C)C: reaction energy -21.1 ± 0.7 kcal/mol

* * *

# CC1=N[C@]2(Cl)O[C@H]1S2
→ C[C@]12N=C(Cl)O[C@H]1S2: reaction energy -32.8 ± 0.6 kcal/mol
→ C/C(C=O)=N/C(=S)Cl: reaction energy -26.2 ± 0.6 kcal/mol

* * *

# C=CC1OCC(C)=C=C1C
→ C=C(C)C#CC.C=CC=O: reaction energy -5.1 ± 0.4 kcal/mol
→ C=C/C=C(/C)C#CC.C=O: reaction energy -2.3 ± 0.4 kcal/mol
→ C=C=C=C(C)CO/C=C/C: reaction energy +0.4 ± 0.4 kcal/mol

* * *

# C[C@]1(F)N[C@@H](O)C1=O
→ CC(N)(F)C(=O)C=O: reaction energy -12.0 ± 0.6 kcal/mol
→ CC(=N)F.O=C=CO: reaction energy +25.6 ± 0.6 kcal/mol
→ CC1=NC(O)C1=O.F: reaction energy +11.7 ± 0.6 kcal/mol
→ CC1(F)N=CC1=O.O: reaction energy +15.5 ± 0.6 kcal/mol
→ C[C@]1(F)N2[C@@H](O)[C@@]21O: reaction energy +29.7 ± 0.6 kcal/mol